Computed reactions, easiest found (electronic energies, gas phase; relative to separate molecules; ±4 kJ/mol)

From CC(N)=C=C=S.CC1=C(C)N2PCN12

| product | barrier (kJ/mol) | reaction energy (kJ/mol) | kind |
|---|---|---|---|
| CC1=C(C)N2N1CP2C(=C=S)C(C)N | 163 | -118 | addition |